Computed reactant, transition state and product (electronic energies, gas phase; ±3 kJ/mol)

S=C(NS)NC1CCC1 → S/N=C(/S)NC1CCC1 ([1,3] hydrogen shift)

Reactant (Å):
N -0.005 -0.786 0.579
C -1.131 -0.366 1.165
S -2.045 0.968 0.771
N -1.567 -1.145 2.221
C 0.684 -0.190 -0.550
C 1.136 1.284 -0.518
C 0.846 1.335 -2.038
C -0.044 0.079 -1.882
S -0.855 -2.549 2.802
H 0.388 -1.632 0.962
H -2.417 -0.811 2.645
H 1.547 -0.831 -0.730
H 0.426 1.891 0.036
H 2.149 1.481 -0.177
H 1.737 1.134 -2.630
H 0.363 2.233 -2.413
H -1.080 0.352 -1.705
H 0.017 -0.696 -2.642
H -0.029 -2.016 3.722

Transition state (Å), 138 kJ/mol above it:
N 0.092 -0.866 0.588
C -1.023 -0.490 1.202
S -2.053 0.861 0.896
N -1.586 -1.121 2.238
C 0.734 -0.231 -0.547
C 1.131 1.257 -0.499
C 0.833 1.310 -2.016
C -0.043 0.047 -1.848
S -0.923 -2.573 2.840
H 0.498 -1.713 0.960
H -2.517 -0.088 2.112
H 1.611 -0.836 -0.766
H 0.398 1.833 0.062
H 2.133 1.495 -0.152
H 1.723 1.106 -2.608
H 0.347 2.204 -2.394
H -1.075 0.314 -1.631
H -0.014 -0.719 -2.620
H -0.148 -2.054 3.808

Product (Å), at 64 kJ/mol:
N 0.091 -0.910 0.610
C -1.026 -0.638 1.317
S -1.973 0.785 0.857
N -1.495 -1.308 2.326
C 0.682 -0.226 -0.518
C 1.084 1.263 -0.462
C 0.792 1.321 -1.979
C -0.094 0.062 -1.822
S -0.610 -2.729 2.743
H 0.552 -1.746 0.945
H -2.860 0.545 1.829
H 1.567 -0.809 -0.769
H 0.361 1.852 0.099
H 2.087 1.496 -0.111
H 1.683 1.112 -2.567
H 0.314 2.219 -2.360
H -1.128 0.332 -1.623
H -0.064 -0.700 -2.596
H 0.156 -2.185 3.702

Changing bonds at start, saddle and product (Å; atoms numbered as listed): N4-H11 1.01, 1.40, 2.35; S3-H11 2.61, 1.61, 1.34